Isomers by computed energy, kcal/mol (gas phase, no zero-point energy; best shapes found)

CCO[Si](C)(C)O < COCC[SiH](C)O < CCOC[SiH](C)O
0.0, 47.8 ± 0.5, 51.4 ± 0.5

O=C1CCC(Br)=N1 < O=C1CC(Br)C=N1 < O=C=N/C=C/CBr < C=CC(Br)N=C=O < C=C/C=N\C(=O)Br < N#COC/C=C/Br
0.0, 3.9 ± 0.5, 7.9 ± 0.5, 11.8 ± 0.5, 17.7 ± 0.5, 38.6 ± 0.5

C[C@H]1COC[C@]1(N)F < C=C(C)C(N)(F)CO < CC1(C)OCC1(N)F
0.0, 6.1 ± 0.6, 11.8 ± 0.6

CCCC(=O)SF < OC1(SF)CCC1 < O[C-]1CCC[S+]1F
0.0, 19.8 ± 0.5, 21.7 ± 0.5

CSC1=NC(=O)CC1 < CSC1=CCC(=O)N1 < CSC1C=CC(=O)N1 < CSC1C=NC(=O)C1 < CSC1C=CC(O)=N1 < C=CC1N=C(O)CS1 < C=CC(N=C=O)SC
0.0, 3.4 ± 0.6, 4.9 ± 0.6, 11.1 ± 0.6, 14.7 ± 0.6, 16.4 ± 0.6, 19.6 ± 0.6

N[C@H]1C=CC2=NO[C@@]21Br ≈ N[C@@H]1ON=C2C=C[C@]21Br < N/C=C1/CC(N=O)=C1Br < N[C@H]1[C@@H]2C=C(N=O)[C@]12Br < N[C@]12[C@@H]3[C@H]1/C(=N/O)[C@@]32Br
0.0, 0.0, 2.8 ± 2.1, 29.3 ± 0.6, 36.1 ± 0.6

CC#CCC(=C=PCl)CN < C=C=C(C)P(Cl)C#CCN < C=C=C(C)P(Cl)/C=C1\CN1 < C=C=C1CC(CN)C#P1Cl
0.0, 1.0 ± 0.7, 8.7 ± 0.7, 42.6 ± 0.7

C=CC(N=C=O)c1ccc(Cl)cc1 < O=C=NC1(c2ccc(Cl)cc2)CC1 < C=CC1=NC(=O)[C@H]2C=C(Cl)C=C[C@H]12
0.0, 4.6 ± 0.9, 29.1 ± 0.9

CNCC(=N)C(C)C < CNCC(N)=C(C)C < CN/C=C(\[NH3+])[C-](C)C
0.0, 3.4 ± 0.6, 61.4 ± 0.6

CCC1(C)CCNCN1 < CCC1(N)CCN(C)C1 < C=NCCC(C)(N)CC
0.0, 3.2 ± 0.6, 12.3 ± 0.6